Dissociation: 6 computed examples (gas phase, electronic energies; from a machine-learned potential, ±0.6 kcal/mol)

barrier in kcal/mol
C=COC(C#CC)/C=C/N(C)C>>C=C[O-].CC#C/C=C/C=[N+](C)C  37.7
C#CC(Br)(NC)PNC>>C#CC(NC)=[PH]=[NH+]C.[Br-]  13.1
COC1(Cl)CC=C(N)N1>>COC1=[NH+]C(N)=CC1.[Cl-]  11.8
CC(=O)C/C=C\C([O-])F>>CC(=O)C/C=C\C=O.[F-]  9.0
COC(SC=O)SN(C)N>>CN=[NH2+].COC([S-])SC=O  38.0
ONCS/N=C(\Br)OF>>O=C(Br)/N=[S+]/CNO.[F-]  4.7